Loss of formaldehyde, calculated (electronic energies, gas phase; products apart; closed-shell steps only)

barrier, reaction energy in kcal/mol
S=C1CCOC1>>C=C1CS1.C=O  69.3 ± 0.4  +37.2 ± 0.4
C=CC(C)(Cl)CCO>>C=CC(C)(C)Cl.C=O  95.1 ± 0.6  +18.2 ± 0.6
CC(=C=C=C=N)SCO>>C=O.CC(=S)C=C=C=N  38.1 ± 0.6  +9.7 ± 0.6
C=C(SN1CC1)C(C)OC>>C/C=C(\C)SN1CC1.C=O  52.0 ± 0.7  +10.8 ± 0.7
CC(N)(CO)SCO>>C=O.CC(N)SCO  99.0 ± 0.6  +23.4 ± 0.6
CC[C@@](C=O)(CO)[C@H](C)F>>C=O.CC/C(=C/O)C(C)F  39.4 ± 0.7  +26.3 ± 0.7
COC(Br)=C=CF>>C=O.FCC#CBr  58.0 ± 0.5  +17.9 ± 0.5
C/N=C(\CCO)C(C)=O>>C=C(NC)C(C)=O.C=O  46.1 ± 0.6  +18.8 ± 0.6
CC(=C=S)C(C)(C)CO>>C=O.CC(=C=S)C(C)C  92.6 ± 0.6  +20.4 ± 0.6
CC1(CO)ONC=C1N=O>>C=O.CC1=C(N=O)CNO1  61.7 ± 2.1  +16.5 ± 0.7
N#C/C(=C\CO)N(N)CF>>C=C(C#N)N(N)CF.C=O  70.2 ± 2.1  +18.6 ± 0.7
COC(O)(C=S)C1=CCC1>>C=O.OC(C=S)=C1CCC1  43.8 ± 0.7  +2.0 ± 0.7
COCCN(N)CO>>C=O.COCCNN  40.7 ± 0.6  +19.9 ± 0.6
CCC(C=O)(CS)NS>>C=O.CC/C(CS)=[NH+]/[S-]  45.8 ± 0.6  +21.8 ± 0.6
C=NC(=C)C(P)OC>>C=N/C(C)=C/P.C=O  49.5 ± 0.6  +5.5 ± 0.6